Isomers by computed energy, kJ/mol (gas phase, no zero-point energy; best shapes found)

| isomer | energy |
|---|---|
| C/C=C/C=C/C=O | 0 |
| C/C=C/C1C=CO1 | 133 ± 1 |
| C=C[C@H]1[C@H]2CO[C@@H]12 | 183 ± 1 |

| isomer | energy |
|---|---|
| CNC1COC(C)(C)C1=O | 0 |
| C=N/C=C(\O)C(C)(C)OC | 83 ± 3 |
| C/N=C\C(=O)C(C)(C)OC | 88 ± 3 |
| CN=C=C(O)C(C)(C)OC | 157 ± 3 |

| isomer | energy |
|---|---|
| CCC12CC=C1CNS2 | 0 |
| C=C1C=CC1(CC)SN | 5 ± 3 |
| C=C=C/C=C(\CC)SN | 13 ± 3 |
| CCC1=CC=C1CSN | 146 ± 3 |

| isomer | energy |
|---|---|
| CC1(F)CSB1SO | 0 |
| CC1(F)[S+]2C[B-]21SO | 62 ± 2 |
| C=C(F)B(CS)SO | 69 ± 2 |
| C/C(F)=[B-](\CS)[S+]=O | 179 ± 9 |

| isomer | energy |
|---|---|
| CC1CC=C(Cl)/C1=N\O | 0 |
| C[C@H]1CC=C(Cl)[C@H]1N=O | 70 ± 3 |
| C=CC/C=C(Cl)\C=N/O | 93 ± 3 |
| C[C@H]1C=C[C@]2(Cl)[C@H]1N2O | 110 ± 3 |

| isomer | energy |
|---|---|
| [O-]C1=N[SH+]CCCC1 | 0 |
| CCCCC(=O)N=S | 6 ± 9 |
| CCC/C=C(\O)N=S | 44 ± 9 |
| CCC/C=C(/[O-])[NH+]=S | 62 ± 9 |
| CCC/C=C(\[O-])N=[SH+] | 130 ± 9 |

| isomer | energy |
|---|---|
| CC#CCC1(F)NCNN1C | 0 |
| C=NN(C)C(N)(F)CC#CC | 29 ± 3 |
| C=NC(F)(CC#CC)N(C)N | 64 ± 3 |

| isomer | energy |
|---|---|
| N/C=C1/CC[SiH2][SiH2]1 | 0 |
| N=CC1CC[SiH2][SiH2]1 | 3 ± 2 |
| [NH2+]=CC1CC[SiH2][SiH-]1 | 116 ± 2 |
| C=[SiH][SiH2]C(=C)CN | 151 ± 2 |
| N=CC(=[SiH2])CC[SiH3] | 157 ± 2 |

| isomer | energy |
|---|---|
| O=NC1(N=O)NBOCS1 | 0 |
| NBOC1SC1(N=O)N=O | 58 ± 3 |
| O=CBNC(S)(N=O)N=O | 191 ± 3 |
| O=NC1(N=O)[NH2+][BH-]2OC2S1 | 192 ± 3 |

| isomer | energy |
|---|---|
| C=C(Cl)SCCCO[SiH3] | 0 |
| [SiH3]CC1(Cl)OCCCS1 | 21 ± 3 |
| [SiH3]CC(=S)OCCCCl | 31 ± 3 |
| [SiH3]C1(CCl)OCCCS1 | 64 ± 3 |
| C=CCSC(O)(Cl)C[SiH3] | 70 ± 3 |
| OCCCS/C(Cl)=C/[SiH3] | 85 ± 3 |
| C=CCOC(S)(Cl)C[SiH3] | 114 ± 3 |